CS/C=C/[N+](=O)[O-] with 6 partners: lowest calculated barriers found (electronic energies, gas phase; relative to separate molecules; products apart, ions in contact; from a machine-learned potential)

| partner | products | barrier (kJ/mol) | reaction energy (kJ/mol) |
|---|---|---|---|
| silane | CSC/C=[N+](/[O-])O[SiH3] | 126 ± 3 | -163 ± 2 |
| hydrogen chloride | CSC(Cl)C[N+](=O)[O-] | 128 ± 2 | -65 ± 2 |
| hydrogen cyanide | CSC1C=[N+]([O-])OC=N1 | 128 ± 3 | -28 ± 3 |
| boron trifluoride | CSC1C=[N+](O[B-](F)(F)F)O1 | 155 ± 3 | 53 ± 3 |
| ammonia | CSC=C=[N+]([O-])O.N | 167 ± 2 | 169 ± 2 |
| dimethylamine | C=[NH+]C.CS/C=C/N([O-])O | 168 ± 9 | 164 ± 9 |